Calculated reactions (gas phase, no zero-point energy)

reaction, barrier (kcal/mol)
O[C@H]1[C@@H]2CS[C@H]12>>C=CC(O)C=S  39.6 ± 2.1
O[C@H]1[C@@H]2CS[C@H]12>>OC1=CC1CS  59.8 ± 2.0
O[C@H]1[C@@H]2CS[C@H]12>>O=CC1CSC1  60.2 ± 0.5
O[C@H]1[C@@H]2CS[C@H]12>>O=CC1CCS1  61.2 ± 0.5
O=C(O)[C@H]1CC[C@H]1[C@H]1CO1>>O=C1O[C@H](CO)[C@@H]2CC[C@H]12  53.9 ± 0.5
O=C(O)[C@H]1CC[C@H]1[C@H]1CO1>>O=CC[C@@H]1CC[C@@H]1C(=O)O  60.5 ± 2.1
O=C(O)[C@H]1CC[C@H]1[C@H]1CO1>>CC(=O)[C@@H]1CC[C@@H]1C(=O)O  62.0 ± 2.1
O=C(O)[C@H]1CC[C@H]1[C@H]1CO1>>OC(O)=CCC/C=C1/CO1  71.0 ± 0.4
O=C(O)[C@H]1CC[C@H]1[C@H]1CO1>>C=C[C@H](C=C(O)O)[C@H]1CO1  74.8 ± 2.0
O=C=C1C(Cl)=NCC1F>>O=C(F)C1=CCN=C1Cl  43.1 ± 0.6
O=C=C1C(Cl)=NCC1F>>F.O=C=C1C=CN=C1Cl  54.4 ± 0.6
O=C=C1C(Cl)=NCC1F>>O=C(Cl)C1=C=NCC1F  61.4 ± 0.6
O=C=C1C(Cl)=NCC1F>>C=N/C(Cl)=C1/C(=O)C1F  73.5 ± 0.7
O=C=C1C(Cl)=NCC1F>>O=CC1=C(Cl)N=CC1F  76.1 ± 0.6
O=C=C1C(Cl)=NCC1F>>O=CC1=C(F)CN=C1Cl  79.7 ± 0.6
O=C=C1C(Cl)=NCC1F>>FC1C=NC(Cl)=C1.[C-]#[O+]  83.1 ± 0.6